Computed reactions, easiest found (gas phase, no zero-point energy; products apart; closed-shell steps only)

Reactions of CC#CC/C([O-])=C\C(C)=O

| product | barrier (kcal/mol) | reaction energy (kcal/mol) | kind |
|---|---|---|---|
| CC(=O)C1C(=O)C[C-]=C1C | 33.9 ± 0.4 | 16.6 ± 0.5 | ring closure (ring of 5) |
| C/[C-]=C1/CC(=O)C1C(C)=O | 43.5 ± 0.5 | 42.1 ± 0.5 | ring closure (ring of 4) |
| [CH2-]C#CCC(=O)CC(C)=O | 45.1 ± 0.4 | 31.0 ± 0.5 | [1,6] hydrogen shift |
| C=C([O-])CC(=O)CC#CC | 68.3 ± 0.4 | 17.3 ± 0.4 | [1,3] hydrogen shift |

* * *

Reactions of CC1(C)[SiH2][C@@H]2O[C@@H]21

| product | barrier (kcal/mol) | reaction energy (kcal/mol) | kind |
|---|---|---|---|
| CC1(C)C=CO[SiH2]1 | 44.4 ± 0.5 | -54.2 ± 0.5 |  |
| CC1(C)[SiH2]C1C=O | 46.6 ± 2.1 | -11.9 ± 0.5 |  |
| CC(C)=CC1O[SiH2]1 | 46.8 ± 0.5 | -19.7 ± 0.5 |  |
| CC1(C)[SiH-][C@@H]2[OH+][C@@H]21 | 61.6 ± 0.5 | 57.0 ± 0.5 | hydrogen shift |
| CC1(C)[C]OC[SiH2]1 | 65.5 ± 0.5 | 22.5 ± 0.5 |  |

* * *

Reactions of CC[CH+][C@@H]1C[C@@H]1C

| product | barrier (kcal/mol) | reaction energy (kcal/mol) | kind |
|---|---|---|---|
| [CH2+][C@@H]1[C@H](C)[C@H]1CC | 10.5 ± 0.3 | 3.8 ± 0.3 | [1,3] shift of a group |

* * *

Reactions of C[BH2-][OH+]CCCC=O

| product | barrier (kcal/mol) | reaction energy (kcal/mol) | kind |
|---|---|---|---|
| CBO.CCCC=O | 68.3 ± 0.7 | -37.0 ± 0.6 |  |
| BO.CCCCC=O | 82.1 ± 0.6 | -24.4 ± 0.6 |  |

* * *

Reactions of C#CC1(F)OCN1C

| product | barrier (kcal/mol) | reaction energy (kcal/mol) | kind |
|---|---|---|---|
| C#CC(=O)F.C=NC | 36.1 ± 0.6 | -4.4 ± 0.6 | retro-[2+2] cycloaddition |
| C=C=C(F)OCN=C | 39.9 ± 0.6 | 1.6 ± 0.6 |  |
| C#C/C(F)=N/C.C=O | 46.2 ± 0.6 | 5.9 ± 0.6 | retro-[2+2] cycloaddition |
| CN1COC1=C=CF | 48.4 ± 0.6 | 5.9 ± 0.6 | [1,3] shift of a group |
| C=C=C(F)N(C)C=O | 51.9 ± 0.6 | -24.2 ± 0.6 |  |

* * *

Reactions of C=C(N)COP

| product | barrier (kcal/mol) | reaction energy (kcal/mol) | kind |
|---|---|---|---|
| NC1COPC1 | 56.0 ± 0.5 | -17.0 ± 0.4 |  |
| C=C1COPN1.[H][H] | 62.0 ± 0.4 | 9.2 ± 0.4 | loss of hydrogen |
| CC(=N)COP | 64.2 ± 0.4 | -3.4 ± 0.4 | [1,3] hydrogen shift |